Computed activation energies (electronic energies, gas phase; relative to separate molecules; closed-shell steps only; from a machine-learned potential)

product, barrier (kcal/mol)

F[C@H](Br)C1=NC[C@H]2CN12
FC(Br)C1=NCCC=N1	45.2 ± 0.6
FC(Br)C1=NCC=CN1	54.7 ± 0.7
Br.F/C=C1/N=CC2CN12	59.5 ± 0.7  (loss of hydrogen bromide)
FC(Br)C1=NC=CCN1	61.6 ± 0.6

CC#COCO.CO/C(Br)=C\O
C/C=C(\OCO)C(Br)(C=O)OC	25.0 ± 0.8  (addition)
C=C=C(OCO)[C@H](O)[C@H](Br)OC	34.2 ± 0.9  (addition)

NCC1=NCO[C@H](CBr)[C@@H]1N
C=N/C(=C/N)CN.O=CCBr	47.7 ± 0.8  (retro-[4+2] cycloaddition)
N.NCC1=CC(CBr)OC=N1	60.7 ± 0.8  (loss of ammonia)
C=N/C(=C\N)CN.O=CCBr	61.2 ± 0.8  (retro-[4+2] cycloaddition)
Br.C=C1OCN=C(CN)C1N	62.4 ± 0.8  (loss of hydrogen bromide)
N[C@H]1[C@@H](CBr)OCN[C@]12CN2	68.5 ± 2.2
C=N/C(CN)=C(/N)C(O)CBr	78.4 ± 0.8
NC/C(=N/CO)C(N)/C=C/Br	81.0 ± 0.8

CB(OC#N)OC(S)Cl
CB(S)OC#N.O=CCl	33.3 ± 0.7
CB(OC#N)OC=S.Cl	35.9 ± 0.6  (loss of hydrogen chloride)
CB(O)OC#N.S=CCl	47.9 ± 0.6
C.N#COB1OC(Cl)S1	53.3 ± 0.6  (loss of methane)
C[B-]1(OC#N)[OH+]C(Cl)S1	56.0 ± 0.6
CB1OC(=N)C(S)(Cl)O1	78.5 ± 0.7
SC(Cl)OB1CN[C]O1	84.4 ± 0.7

B/C(S)=C(/C)CCC
CCC/C(C)=C1\[BH2-][SH+]1	5.5 ± 0.6  (ring closure (ring of 3))
BCCC/C(C)=C/S	39.8 ± 0.6
C=C.C=C(C)C1[BH2-][SH+]1	59.3 ± 0.6  (loss of ethylene)
B[C@@]1(S)[C@@H](C)[C@H]1CC	65.1 ± 0.6
CC1(C2[BH2-][SH+]2)CCC1	84.7 ± 0.6

N=C(Cl)CCCl.O=C1CC=C1S
N[C@](Cl)(CCCl)[C@H]1CC(=O)C1=S	18.6 ± 0.9  (addition)
O=C1C[C@H](N/C(Cl)=C/CCl)[C@H]1S	41.0 ± 0.8  (addition)
OC1(N/C(Cl)=C\CCl)CC=C1S	44.3 ± 0.8  (addition)

C=C([C@H](P)Cl)[C@H](C)CC
C=C(C=P)C(C)CC.Cl	48.7 ± 0.7  (loss of hydrogen chloride)
C=C(C=[PH2]Cl)C(C)CC	51.9 ± 0.6  ([1,2] shift of a group)
CC[C@@H](C)[C@@]1(C)P[C@@H]1Cl	53.3 ± 0.6
CC1CCC/C1=C/P.Cl	72.0 ± 0.7  (loss of hydrogen chloride)
C=C(Cl)[C@@H](P)[C@H](C)CC	82.2 ± 0.6

C[C@H](S)C#C[C@@H](C)NO
CC(=N)C#CC(C)S.O	60.5 ± 0.6  (loss of water)
C[C@H](/C=C1/S[C@H]1C)NO	60.7 ± 0.6
CC=C=C=C(C)NO.S	67.5 ± 0.6  (loss of hydrogen sulfide)
C[C@H]1NO/C1=C/[C@H](C)S	80.6 ± 0.7
CN[C@@H](O)C#C[C@H](C)S	85.7 ± 0.7

C=CC(Cl)C(=C)CNC
C=C/C=C(\C)CN=C.Cl	42.3 ± 0.6  (loss of hydrogen chloride)
C=C1CN(C)[C@H](C)[C@@H]1Cl	54.1 ± 0.6
C=CC(Cl)C(=C)C.C=N	56.4 ± 0.6
C=C=CC(=C)CNC.Cl	60.9 ± 0.7  (loss of hydrogen chloride)
CN/C=C1/CCCC1Cl	64.7 ± 2.1
C=C1[C@H](Cl)CC[C@@H]1NC	66.3 ± 2.1
C=C[C@]1(Cl)C[C@@H]1CNC	72.7 ± 0.6
C=C[C@H](Cl)[C@]1(C)CN1C	72.9 ± 0.6

C=C=C(C)C(C=N)CN
C#N.C=C/C(C)=C\CN	39.4 ± 0.7  (loss of hydrogen cyanide)
C=C=C(C)/C=C/N.C=N	48.0 ± 0.6
C=C=C(C)CC=N.C=N	100.9 ± 0.7

CC1(C(=S)CC#CN=O)CO1
CC1(c2ccc(N=O)s2)CO1	25.9 ± 0.8
C[C@]12O[C@H]1[C@@H](C#[N+][O-])CC2=S	39.8 ± 0.8
CC1(C(=O)CC(=S)C#N)CO1	56.7 ± 0.8
C=C(CO)C(=S)CC#CN=O	62.2 ± 0.8

C=CNC1(C)NCCC1=O
CC1=NCCC1=O.CC=N	38.4 ± 0.7
C=C1NCCC1=O.CC=N	44.5 ± 0.7
C=C[N-]C1(C)[NH2+]CCC1=O	48.2 ± 0.7  ([1,3] hydrogen shift)
C=CN.CC1=NCCC1=O	61.1 ± 0.7
C[C@]12N=CC[C@@]1(O)CCN2	62.6 ± 0.7
C/C=N/C1(C)NCCC1=O	64.8 ± 0.7  ([1,3] hydrogen shift)
C=CNC1(C)NCC=C1O	80.2 ± 0.8  ([1,3] hydrogen shift)
C=CN[C@]1(C)N2CC[C@]21O	86.7 ± 0.7